N#CS with 7 partners: lowest computed barriers found (electronic energies, gas phase; reactants and products apart; closed-shell steps only; ±1.8 kJ/mol)

hydrazine: N=C(S)NN, barrier 192 kJ/mol, ΔE -88 kJ/mol
formonitrile oxide: Sc1ncno1, barrier 55 kJ/mol, ΔE -227 kJ/mol
formic acid: N=C(S)OC=O, barrier 93 kJ/mol, ΔE -15 kJ/mol
imidazole: S=C=NC1CN=CN1, barrier 68 kJ/mol, ΔE -37 kJ/mol
furan: S=C=NC1C=COC1, barrier 71 kJ/mol, ΔE -43 kJ/mol
vinyl alcohol: CC=O.N=C=S, barrier 23 kJ/mol, ΔE -74 kJ/mol
ozone: N#CSOOO, barrier 63 kJ/mol, ΔE -138 kJ/mol